Calculated relative energies of isomers, kJ/mol (electronic energies, gas phase; best shapes found; from a machine-learned potential, ±3 kJ/mol)

isomer,energy
CNCO[C@H](Br)[C@H](C)C=O,0
C=C(CO)C(Br)OCNC,31
CNCO/C(Br)=C(\C)CO,52
CNCO[C@H](Br)[C@@]1(C)CO1,65

isomer,energy
C/C=C\C(N)N=O,0
CC/C=[NH+]/C=N\[O-],35
CC[C@H]1N[C@@H]1N=O,36
CC/C=[NH+]\C=N\[O-],63

isomer,energy
CC1(O)NCOC1=O,0
CC(=O)C(=O)OCN,10
C=C(O)C(=O)OCN,28

isomer,energy
CC1(C)NCC(=S)CC1F,0
CC1(C)NCC(S)=CC1F,6
C=C(C)C(F)CC(=S)CN,76
CC(C)=[NH+]C/C([S-])=C\CF,128
CC1(C)[NH2+]C[C@]2([S-])C[C@]12F,221

isomer,energy
CC(C)(N)C(=N)C(=O)F,0
C=C(C)C(N)(N)C(=O)F,13
CC1(C)NC1(N)C(=O)F,43
C=C(C)N/C(N)=C(\O)F,109
CC1(C)N2[C@](O)(F)[C@@]21N,167

isomer,energy
NSC1=CCCC1(N)N,0
N=C(N)CC/C=C/SN,22
CC/C=C(/SN)C(=N)N,24
NS[C@]12CCC[C@@]1(N)N2,43
N=[S+][C-]1CCCC1(N)N,67